Substituent effects on [R]C1C=CNC=C1, calculated (gas phase, no zero-point energy; closed-shell steps only; lowest routes found; ±0.03 eV)

R = 2-thienyl: C1=CC(c2cccs2)C=CN1 → C1=NC[C@@H]2[C@H]1[C@@H]2c1cccs1

barrier relative to R = H, reaction energy (eV)
- 2-furyl  -0.14  0.48
- fluoro  -0.13  0.88
- 2-thienyl  -0.11  0.49
- mercapto  -0.11  0.65
- chloro  -0.11  0.80
- phenoxy  -0.10  0.63
- trifluoromethoxy  -0.10  0.78
- methylsulfonyl  -0.09  0.89
- 4-aminophenyl  -0.08  0.48
- tert-butyl  -0.07  0.71
- isopropyl  -0.07  0.45
- benzyl  -0.06  0.48
- vinyl  -0.06  0.51
- 2-oxopropyl  -0.05  0.49
- cyclobutyl  -0.05  0.48
- ethyl  -0.05  0.47
- cyclopropyl  -0.05  0.50
- propargyl  -0.05  0.51
- carboxymethyl  -0.05  0.50
- chloromethyl  -0.04  0.52
- methoxycarbonyl  -0.04  0.52
- fluoromethyl  -0.03  0.52
- cyanomethyl  -0.03  0.55
- oxiranyl  -0.02  0.53
- hydroxymethyl  -0.02  0.54
- carbamoyl  -0.02  0.58
- acetyl  0.00  0.57
- H  0.00  0.44
- trifluoromethyl  0.01  0.74
- difluoromethyl  0.01  0.58
- trimethylsilyl  0.02  0.48
- 2-hydroxyethyl  0.02  0.50
- formyl  0.03  0.49
- aminomethyl  0.03  0.56
- methylthio  0.08  0.68
(R = H: 3.17 eV)